Calculated reactions, lowest barriers found (gas phase, electronic energies; relative to separate molecules; products apart, ions in contact; closed-shell steps only)

reactant: CCCNCO.OCC(=S)CO
product: CCCNCOC(S)(CO)CO
reaction energy: -76 ± 4 kJ/mol
barrier: 114 ± 4 kJ/mol

* * *

reactant: COC/[O+]=C(\C)C1CC1
product: C=O.C=[O+]C(C)C1CC1
reaction energy: 123 ± 2 kJ/mol
barrier: 160 ± 2 kJ/mol

reactant: COC/[O+]=C(\C)C1CC1
product: C=C([OH+]COC)C1CC1
reaction energy: 128 ± 2 kJ/mol
barrier: 324 ± 2 kJ/mol

reactant: COC/[O+]=C(\C)C1CC1
product: C=O.CC1(C2CC2)C[OH+]1
reaction energy: 96 ± 2 kJ/mol
barrier: 477 ± 2 kJ/mol

* * *

reactant: C1=CCCSC=1
product: C#CC=C.C=S
reaction energy: 113 ± 2 kJ/mol
barrier: 170 ± 2 kJ/mol

reactant: C1=CCCSC=1
product: C#CC=S.C=C
reaction energy: 113 ± 2 kJ/mol
barrier: 187 ± 2 kJ/mol

* * *

reactant: CC/C=C(\C)N(CN)CO
product: C=O.CC/C=C(\C)NCN
reaction energy: 74 ± 3 kJ/mol
barrier: 198 ± 3 kJ/mol

reactant: CC/C=C(\C)N(CN)CO
product: CC[C@@H]1NCN(CO)[C@H]1C
reaction energy: -35 ± 3 kJ/mol
barrier: 350 ± 3 kJ/mol

* * *

reactant: CC1[BH2-][NH2+]O1.N=NC1CC1=O
product: CCO[NH2+][BH2-]/N=N/C1CC1=O
reaction energy: -129 ± 3 kJ/mol
barrier: 271 ± 3 kJ/mol

* * *

reactant: C[C@@H]1[C@@H](P)[C@H]2CC[C@]1(O)C2
product: C[C@@H]1CCC(=O)[C@H](C)[C@H]1P
reaction energy: -21 ± 3 kJ/mol
barrier: 327 ± 3 kJ/mol

reactant: C[C@@H]1[C@@H](P)[C@H]2CC[C@]1(O)C2
product: CC[C@]1(O)CC[C@H](C=P)C1
reaction energy: 47 ± 3 kJ/mol
barrier: 334 ± 3 kJ/mol

reactant: C[C@@H]1[C@@H](P)[C@H]2CC[C@]1(O)C2
product: CC[C@H]1CC(=O)[C@H](C)[C@H]1P
reaction energy: -9 ± 3 kJ/mol
barrier: 338 ± 3 kJ/mol

reactant: C[C@@H]1[C@@H](P)[C@H]2CC[C@]1(O)C2
product: CC[C@@H](P)[C@H]1CCC(=O)C1
reaction energy: 1 ± 3 kJ/mol
barrier: 340 ± 3 kJ/mol

reactant: C[C@@H]1[C@@H](P)[C@H]2CC[C@]1(O)C2
product: CC[C@@H](P)[C@H]1CC=C(O)C1
reaction energy: 46 ± 3 kJ/mol
barrier: 461 ± 3 kJ/mol

* * *

reactant: CC1C=C(OC(=S)Br)OC1
product: C[C@@H]1COC(=O)[C@H]1C(=S)Br
reaction energy: -132 ± 3 kJ/mol
barrier: 167 ± 3 kJ/mol

reactant: CC1C=C(OC(=S)Br)OC1
product: C[C@@H]1C[C@@H]1C(=O)OC(=S)Br
reaction energy: -32 ± 3 kJ/mol
barrier: 222 ± 3 kJ/mol

reactant: CC1C=C(OC(=S)Br)OC1
product: C[C@@H]1C[C@H]1C(=O)OC(=S)Br
reaction energy: -36 ± 3 kJ/mol
barrier: 225 ± 3 kJ/mol

reactant: CC1C=C(OC(=S)Br)OC1
product: CC(C=C=O)COC(=S)Br
reaction energy: -11 ± 3 kJ/mol
barrier: 232 ± 3 kJ/mol

reactant: CC1C=C(OC(=S)Br)OC1
product: CC/C=C\C(=O)OC(=S)Br
reaction energy: -48 ± 3 kJ/mol
barrier: 276 ± 3 kJ/mol

* * *

reactant: O=C1SC(=C=S)N1O
product: [O-][N+]1=C(O)SC1=C=S
reaction energy: 107 ± 2 kJ/mol
barrier: 147 ± 2 kJ/mol

reactant: O=C1SC(=C=S)N1O
product: [O+]#CN(O)C([S-])=C=S
reaction energy: 174 ± 3 kJ/mol
barrier: 188 ± 3 kJ/mol

reactant: O=C1SC(=C=S)N1O
product: O=C=NO.S=C=C=S
reaction energy: 131 ± 9 kJ/mol
barrier: 215 ± 9 kJ/mol

reactant: O=C1SC(=C=S)N1O
product: O=NC(=O)SC#CS
reaction energy: 107 ± 2 kJ/mol
barrier: 234 ± 2 kJ/mol